Loss of hydrogen, calculated barrier and reaction energy (gas phase, electronic energies; products apart; closed-shell steps only; from a machine-learned potential, ±0.5 kcal/mol)

(barrier, reaction energy; kcal/mol)
[SiH3]C(S)CS | SCC1[SiH2]S1.[H][H] | 61 | 16
CC(O)([SiH3])CN | CC1(O)CN[SiH2]1.[H][H] | 61 | 19
C/N=C(\O)OC(O)(Cl)OC | C=NC(=O)OC(O)(Cl)OC.[H][H] | 62 | 25
N/C=C\CS | N=C/C=C\S.[H][H] | 69 | 32
CC(C)[SiH](O)CN | CC(C)[Si]1(O)CN1.[H][H] | 74 | 31
C=NC(C)(C)[SiH2]Cl | CC1(C)N=C[SiH]1Cl.[H][H] | 78 | 28
[SiH3]/C=C/CS | [H][H].[SiH2]=C/C=C\S | 78 | 49
CS/C=C/CS | CS/C=C/C=S.[H][H] | 84 | 28
C=CCS | C=CC=S.[H][H] | 86 | 30
CP(C)/C=C/CS | CP(C)/C=C/C=S.[H][H] | 87 | 29
CC(C)[SiH](O)CN | C[C@@H]1C[Si@]1(O)CN.[H][H] | 88 | 47
O/C=C\CS | O=C=CCS.[H][H] | 92 | 30